Easiest reactions found, calculated (gas phase, no zero-point energy; products apart; closed-shell steps only)

reaction, barrier, reaction energy (eV)
O[C@@H]1N=C2C[C@@H](CS2)N1 -> C=C(/N=C\O)SCC=N | 1.68 ± 0.03 | -0.45 ± 0.03
O[C@@H]1N=C2C[C@@H](CS2)N1 -> NC1CS/C(=N/C=O)C1 | 1.69 ± 0.03 | -1.55 ± 0.03
O[C@@H]1N=C2C[C@@H](CS2)N1 -> C1=NC2CSC(=N1)C2.O | 2.14 ± 0.03 | 0.50 ± 0.03
O[C@@H]1N=C2C[C@@H](CS2)N1 -> N=C1CC(/N=C\O)CS1 | 2.41 ± 0.03 | -1.41 ± 0.03
O[C@@H]1N=C2C[C@@H](CS2)N1 -> C1=NC2=CC(CS2)N1.O | 2.59 ± 0.03 | 1.55 ± 0.09
C=C([SiH3])C(=N)C1(SNN)CN1 -> C=C([SiH3])C(=N)/C(=[NH+]/[CH2-])SNN | 1.91 ± 0.03 | 0.23 ± 0.03
C=C([SiH3])C(=N)C1(SNN)CN1 -> NNSC1(/C(N)=C2\C[SiH2]2)CN1 | 3.13 ± 0.09 | 0.78 ± 0.03
C=C([SiH3])C(=N)C1(SNN)CN1 -> N=C1[C@@H]([SiH3])CN(N)S[C@@]12CN2 | 3.67 ± 0.03 | -0.41 ± 0.03